Lowest calculated barriers found (gas phase, no zero-point energy; products apart; closed-shell steps only; from a machine-learned potential)

# C=C(N)NC(=N)N

| product | barrier (kJ/mol) | reaction energy (kJ/mol) | kind |
|---|---|---|---|
| CC(=N)N.N#CN | 169 ± 2 | 42 ± 2 |  |
| C=C([NH3+])[N-]C(=N)N | 199 ± 2 | 153 ± 2 | [1,3] hydrogen shift |
| C=C(N)[N-]C(=N)[NH3+] | 212 ± 2 | 168 ± 2 | [1,3] hydrogen shift |
| C=C(N)[NH2+]C(=N)[NH-] | 228 ± 2 | 143 ± 2 | [1,3] hydrogen shift |
| CC(=N)NC(=N)N | 240 ± 2 | -39 ± 2 | [1,3] hydrogen shift |


# CCC1=NSCCC1(F)CC

| product | barrier (kJ/mol) | reaction energy (kJ/mol) | kind |
|---|---|---|---|
| C/C=C1/CCSN=C1CC.F | 270 ± 3 | 60 ± 3 | loss of hydrogen fluoride |
| C/C=C1\NSCCC1(F)CC | 307 ± 3 | 39 ± 3 | [1,3] hydrogen shift |
| C=C[C@@](F)(CC)[C@@H](CC)N=S | 357 ± 9 | 177 ± 9 |  |